Addition, calculated reaction energy and barrier (electronic energies, gas phase; relative to separate molecules; closed-shell steps only; from a machine-learned potential, ±0.04 eV)

(reaction energy, barrier; eV)
CS/C=C(\N)O.CSSC(C)=S | CSS[C@H](C)S[C@@H](SC)C(N)=O | -1.46 | 0.67
C=C(N)C(O)=S.O=CC1(F)NS1 | C=C(N)C(=S)O[C@H](O)[C@@]1(F)NS1 | -0.53 | 1.77
C=CNP.CN(O)SS | CN(O)SSCCNP | -0.82 | 2.57
C=CC12[CH-][S+]1O2.ClC1CPN1 | C[C@H](N1PC[C@H]1Cl)[C@]12[CH-][S+]1O2 | -0.95 | 2.32
C=C=C(F)OC.ClC1COC=N1 | CO/C(F)=C\CC1N=C(Cl)CO1 | -1.70 | 1.43
C[C@H]1N[C@@]1(O)Br.Cc1oc(=S)osoc1Br | C[C@H]1N[C@]1(Br)O[C@@]1(C)OC(=S)OSO[C@@H]1Br | -1.09 | 2.30
CBC1=CCN1.COC(C)C#N | CBC1=NC[C@H]1C(=N)[C@@H](C)OC | -0.49 | 1.20
C=C(C)OCS.CBCOCC | CCOCB(C)CC(C)OCS | -1.34 | 0.03
C/C(F)=C(\C)S.NOC1=CCP1 | CC(=S)[C@](C)(F)[C@H]1CP[C@@H]1ON | -1.13 | 1.21
CC(N)C(=N)F.CC1=CNSC1 | CC1=CSN[C@H]1[C@](N)(F)[C@@H](C)N | -0.73 | 2.10